[R]CCCO (loss of water): computed barriers against R (gas phase, no zero-point energy; products apart; closed-shell steps only; lowest routes found; ±0.5 kcal/mol)

R = ethynyl: C#CCCCO → C#CCC=C.O

barrier, reaction energy (kcal/mol)
R = carboxymethyl, 71, 11
R = isopropyl, 72, 11
R = dimethylphosphino, 71, 10
R = fluoromethyl, 71, 13
R = methyl, 72, 12
R = trifluoromethyl, 71, 13
R = hydroxymethyl, 72, 12
R = amino, 73, 15
R = cyanomethyl, 71, 13
R = mercapto, 72, 12
R = methoxy, 71, 13
R = dimethylamino, 70, 11
R = isopropenyl, 73, 12
R = acetoxy, 70, 14
R = 2-oxopropyl, 72, 12
R = propynyl, 73, 13
R = formyl, 70, 14
R = cyclobutyl, 72, 11
R = 4-pyridyl, 72, 12
R = fluoro, 70, 14
R = 4-fluorophenyl, 72, 13
R = 2-furyl, 72, 12
R = cyclopropyl, 72, 12
R = trimethylsilyl, 72, 10
R = 2-hydroxyethyl, 72, 11
R = methoxycarbonyl, 73, 14
R = H, 72, 11
R = ethynyl, 71, 13
R = dihydroxyboryl, 73, 9
R = ethyl, 72, 11
R = trifluoromethoxy, 69, 14
R = 4-chlorophenyl, 73, 12
R = methoxymethyl, 74, 14
R = tert-butyl, 71, 11
R = bromo, 70, 13
R = silyl, 72, 11
R = carboxy, 73, 14
R = 4-cyanophenyl, 72, 12
R = difluoromethyl, 70, 12
R = chloro, 70, 14
R = vinyl, 72, 12
R = allyl, 72, 11
R = acetamido, 75, 17
R = aminomethyl, 71, 11
R = chloromethyl, 71, 12